Calculated reaction path (gas phase, electronic energies; machine-learned potential, ±0.6 kcal/mol)

C=C(C)C(Cl)CC[O-] → C=C(C)C1CCO1.[Cl-] (loss of chloride)

Reactant (Å):
O -2.26 0.48 0.84
C -1.13 1.16 1.13
C 0.03 0.23 1.58
C 0.20 -0.91 0.60
Cl 1.47 -2.06 1.22
C 0.51 -0.46 -0.80
C -0.71 -0.30 -1.67
C 1.75 -0.18 -1.23
H -0.72 1.75 0.27
H -1.23 1.92 1.95
H -0.22 -0.20 2.56
H 0.97 0.78 1.66
H -0.72 -1.49 0.59
H -1.50 0.19 -1.09
H -0.47 0.25 -2.58
H -1.09 -1.29 -1.94
H 1.91 0.20 -2.23
H 2.61 -0.32 -0.59

Transition state (Å), 8.8 kcal/mol above it:
O -1.58 0.83 0.62
C -0.56 1.42 1.34
C 0.33 0.22 1.68
C -0.13 -0.70 0.56
Cl 1.24 -2.37 0.86
C 0.14 -0.35 -0.85
C -0.86 -0.88 -1.82
C 1.20 0.38 -1.22
H 0.03 2.15 0.75
H -0.90 1.96 2.24
H 0.06 -0.25 2.63
H 1.40 0.38 1.67
H -0.96 -1.35 0.74
H -1.84 -0.50 -1.55
H -0.61 -0.58 -2.84
H -0.88 -1.97 -1.78
H 1.36 0.64 -2.26
H 1.93 0.72 -0.50

Product (Å), at -20.8 kcal/mol:
O -1.36 0.51 0.61
C -0.73 0.90 1.87
C 0.64 0.45 1.37
C -0.16 -0.27 0.29
Cl -0.00 -2.41 3.12
C 0.19 -0.15 -1.16
C -0.94 -0.40 -2.11
C 1.43 0.12 -1.57
H -0.89 1.96 2.07
H -1.09 0.27 2.68
H 1.19 -0.20 2.04
H 1.25 1.26 0.98
H -0.33 -1.31 0.57
H -1.75 0.30 -1.90
H -0.62 -0.30 -3.14
H -1.34 -1.41 -1.96
H 1.68 0.15 -2.62
H 2.23 0.29 -0.86

Changing bonds at start, saddle and product (Å; atoms numbered as listed): C4–Cl5 1.83, 2.19, 3.55; O1–C4 2.84, 2.11, 1.46